Lowest calculated barriers found (gas phase, electronic energies; relative to separate molecules; products apart, ions in contact; closed-shell steps only; machine-learned potential)

**CN(N)/C(S)=C1\NO1**
→ CN1[NH2+]NC([O-])=C1S: activation energy 11.3 ± 0.6 kcal/mol   ΔE -19.1 ± 0.6 kcal/mol
→ CN(N)C(=S)C(=N)O: activation energy 11.4 ± 2.1 kcal/mol   ΔE -88.5 ± 0.6 kcal/mol
→ C[NH+](N)/C([S-])=C1\NO1: activation energy 29.4 ± 0.6 kcal/mol   ΔE 14.2 ± 0.6 kcal/mol


**CN(N)CC(C)(F)Br**
→ Br.C/C(F)=C\N(C)N: activation energy 51.2 ± 0.6 kcal/mol   ΔE 22.6 ± 0.6 kcal/mol
→ Br.C=C(F)CN(C)N: activation energy 51.5 ± 0.6 kcal/mol   ΔE 22.3 ± 0.6 kcal/mol
→ Br.C/C(F)=C/N(C)N: activation energy 52.2 ± 0.6 kcal/mol   ΔE 20.2 ± 0.6 kcal/mol
→ C[C@@H](F)[C@@H](Br)N(C)N: activation energy 56.1 ± 0.6 kcal/mol   ΔE -4.1 ± 0.6 kcal/mol
→ C/C(F)=C\N(C)[NH3+].[Br-]: activation energy 62.5 ± 0.6 kcal/mol   ΔE 47.6 ± 0.6 kcal/mol
→ C/N=C/C(C)(F)Br.N: activation energy 62.9 ± 0.6 kcal/mol   ΔE -11.9 ± 0.6 kcal/mol
→ C=C(Br)CN(C)N.F: activation energy 64.2 ± 0.6 kcal/mol   ΔE 16.3 ± 0.6 kcal/mol
→ C/C(Br)=C\N(C)N.F: activation energy 67.1 ± 0.6 kcal/mol   ΔE 15.4 ± 0.6 kcal/mol


**C=C[C@@H]([C@H](C)O)N(C)C**
→ C/C=C/N(C)C.CC=O: activation energy 46.9 ± 0.6 kcal/mol   ΔE 11.0 ± 0.6 kcal/mol
→ C/C=C/C(C)O.C=NC: activation energy 60.9 ± 0.6 kcal/mol   ΔE 15.1 ± 0.6 kcal/mol
→ C=CCN(C)C.CC=O: activation energy 89.6 ± 0.7 kcal/mol   ΔE 16.9 ± 0.6 kcal/mol
→ C.C=CC(C=O)N(C)C: activation energy 96.8 ± 2.1 kcal/mol   ΔE 15.4 ± 0.6 kcal/mol


**C=C(S)N=C=C1C(=C)C1C**
→ C=C([S-])[N+]#C[C@@H]1C(=C)[C@@H]1C: activation energy 22.6 ± 0.7 kcal/mol   ΔE 7.6 ± 0.7 kcal/mol
→ C=C([S-])[NH+]=C=C1C(=C)C1C: activation energy 38.5 ± 0.7 kcal/mol   ΔE 29.4 ± 0.7 kcal/mol
→ C=C1C(C)=C1C1=NC1(C)S: activation energy 64.5 ± 0.8 kcal/mol   ΔE 13.7 ± 0.7 kcal/mol


**CC(N)=C=C1[SiH2]C1=O**
→ CC(=N)/C=C1/[SiH2]C1=O: activation energy 48.0 ± 0.6 kcal/mol   ΔE -15.1 ± 0.6 kcal/mol


**COC[C@@H]1C(=O)OC[C@@H]1Br**
→ Br.COCC1C=COC1=O: activation energy 58.8 ± 0.7 kcal/mol   ΔE 19.4 ± 0.7 kcal/mol
→ COC[C@H]1C[C@@H](Br)OC1=O: activation energy 68.3 ± 0.7 kcal/mol   ΔE -1.2 ± 0.7 kcal/mol
→ COCC1(Br)CCOC1=O: activation energy 69.2 ± 0.7 kcal/mol   ΔE 0.4 ± 0.7 kcal/mol
→ COCC(=C=O)C(Br)CO: activation energy 78.9 ± 0.7 kcal/mol   ΔE 31.4 ± 0.7 kcal/mol
→ COCC1=C(O)OCC1Br: activation energy 81.6 ± 0.7 kcal/mol   ΔE 16.5 ± 0.7 kcal/mol
→ CO[C@@H]1CC(=O)OC[C@@H]1Br: activation energy 110.0 ± 0.7 kcal/mol   ΔE 1.0 ± 0.7 kcal/mol


**C=NP(C)CO.COC1CC1=O**
→ C=NP(C)CO[C@@]1(O)C[C@@H]1OC: activation energy 27.8 ± 0.8 kcal/mol   ΔE -24.6 ± 0.8 kcal/mol


**CC#C/N=C\CP**
→ C=CN=C=C(C)P: activation energy 47.2 ± 0.5 kcal/mol   ΔE -6.5 ± 0.5 kcal/mol


**C[C@@H]1OC[C@](Br)(ON)CC1=S**
→ Br.CC1OCC(ON)=CC1=S: activation energy 30.2 ± 0.8 kcal/mol   ΔE 14.1 ± 0.8 kcal/mol
→ C/C=C(/S)CC(Br)(C=O)ON: activation energy 60.4 ± 0.8 kcal/mol   ΔE 9.6 ± 0.8 kcal/mol
→ CC1=C(S)CC(Br)(ON)CO1: activation energy 64.0 ± 0.8 kcal/mol   ΔE -3.7 ± 0.8 kcal/mol


**C=CN(C)CS.CCC(=O)C#N**
→ CCC1=C=NCC(N(C)CS)O1: activation energy 46.2 ± 0.9 kcal/mol   ΔE 34.6 ± 0.8 kcal/mol
→ CCC1=C=NC(N(C)CS)CO1: activation energy 50.2 ± 0.8 kcal/mol   ΔE 36.5 ± 0.9 kcal/mol
→ C=C(OC(=C=N)CC)N(C)CS: activation energy 88.4 ± 0.8 kcal/mol   ΔE 18.3 ± 0.8 kcal/mol


**C/C=C(/O)CC(N)(N)O**
→ C=C(O)CC.NC(N)=O: activation energy 38.0 ± 0.6 kcal/mol   ΔE -5.4 ± 0.6 kcal/mol
→ C/C=C(/O)CC(N)=O.N: activation energy 40.9 ± 0.6 kcal/mol   ΔE -2.4 ± 0.6 kcal/mol
→ C/C=C(/O)CC(=N)N.O: activation energy 47.8 ± 0.6 kcal/mol   ΔE 9.1 ± 0.6 kcal/mol
→ C/C=C(/O)CC(=N)O.N: activation energy 54.2 ± 0.6 kcal/mol   ΔE 10.5 ± 0.6 kcal/mol
→ C/C=C(\C)O.NC(N)=O: activation energy 61.4 ± 0.6 kcal/mol   ΔE -5.4 ± 0.6 kcal/mol
→ CCC(=O)CC(N)(N)O: activation energy 62.5 ± 0.6 kcal/mol   ΔE -10.0 ± 0.6 kcal/mol


**B[C@@]1(Cl)C[C@]1(F)Cl**
→ F[C@]1(Cl)C[C@H]1BCl: activation energy 36.5 ± 0.5 kcal/mol   ΔE -41.0 ± 0.5 kcal/mol
→ B/C(Cl)=C(\F)CCl: activation energy 47.3 ± 2.1 kcal/mol   ΔE -13.3 ± 0.5 kcal/mol
→ BC1=CC1(F)Cl.Cl: activation energy 73.8 ± 0.5 kcal/mol   ΔE 29.5 ± 0.5 kcal/mol